Calculated reaction energies (gas phase, no zero-point energy; reactants and products apart; closed-shell steps only; ±3 kJ/mol)

reactant: CC1=C[C:2](=O)[O:1]C1=O.C[S+](C)[CH2-:3]
product: C/C(=C/[C:2](=O)[CH2:3][S+](C)C)C(=O)[O-:1]
bonds: broken O1–C2; formed C2–C3
reaction energy: -73 kJ/mol

reactant: CC1=CC(=O)O[C:1]1=O.C[S+](C)[CH2-:2]
product: CC1=CC(=O)O[C:1]1([O-])[CH2:2][S+](C)C
bonds: formed C1–C2
reaction energy: -74 kJ/mol

reactant: CC(C)(N)[C@H]1COS[C@H:1]1[CH2:2][OH:3]
product: CC(C)(N)C1COS[CH2:1]1.[CH2:2]=[O:3]
bonds: broken C1–C2, O3–H4; formed C1–H4
reaction energy: 80 kJ/mol

reactant: CC(C)(N)[C@H]1CO[S:1][C@H:2]1[CH2:3][OH:4]
product: CC(C)(N)C1CO[SH+:1][CH-:2]1.[CH2:3]=[O:4]
bonds: broken C2–C3, O4–H5; formed S1–H5
reaction energy: 263 kJ/mol

reactant: CC([CH2:2]C(C(CS)=[S:4])=[CH2:1])=[S:3]
product: CC1=[CH:2]/C(=C(/CS)[SH:4])[CH2:1][S:3]1
bonds: broken C2–H5; formed C1–S3, S4–H5
reaction energy: -82 kJ/mol

reactant: C=C(CC(C)=S)[C:1](C[SH:3])=[S:2]
product: C=C(CC(C)=S)[C:1]1([SH:2])C[S:3]1
bonds: broken S3–H4; formed C1–S3, S2–H4
reaction energy: 17 kJ/mol

reactant: CP1CN2C[C@]1(C)[C@H:2]([F:3])[CH2:1]2
product: CP1CN2CC1(C)[CH:2]=[CH:1]2.[FH:3]
bonds: broken C1–H4, C2–F3; formed F3–H4
reaction energy: 78 kJ/mol

reactant: CP1[C@]2(C)C[N:2]([CH2:1]1)[CH2:3][C@H]2F
product: CP([C@]1(C)C[N:2]=[CH:3][C@H]1F)[CH3:1]
bonds: broken C1–N2, C3–H4; formed C1–H4
reaction energy: 12 kJ/mol

reactant: C[P:1]1CN2C[C@@H](F)[C@@:2]1([CH3:3])C2
product: C[PH:1]CN1CC(F)[C:2](=[CH2:3])C1
bonds: broken P1–C2, C3–H4; formed P1–H4
reaction energy: 97 kJ/mol